Computed reactions and their energies (electronic energies, gas phase; ±0.8 kcal/mol)

Reactant: C=C[C@H](CCO)C[C@H](S)C=C
Product: C[C@H]1CC=C(CCO)C[C@@H]1S
Reaction energy: -27.4 kcal/mol